Isomers by computed energy, kcal/mol (electronic energies, gas phase; best shapes found; from a machine-learned potential, ±0.6 kcal/mol)

CO[Si](C)(O)C1(C)CC1  0.0
CO[SiH](O)CC1(C)CC1  13.1
C/C=C(/C)[SiH](CO)OC  49.6
C=C(CC)[SiH](CO)OC  50.5
CO[SiH](CO)C1(C)CC1  56.7

CC=C=CC(N)=O  0.0
C#CC(C)C(N)=O  3.1
C#CC(C)C(=N)O  15.2
CC1(C(N)=O)C=C1  20.6
CC1=C=COC1N  56.0

CC1(Cl)OCOC1=S  0.0
CC(Cl)(C=S)OC=O  4.8
S=C1OCOC1CCl  5.2

CP1CC[SiH]1Cl  0.0
C=C[SiH2]P(C)Cl  26.9
CP(Cl)[SiH]1CC1  34.6
C/P=[SiH]\CCCl  47.1

ClC1C=CCN1  0.0
C/C=C\C(=N)Cl  3.5
C=C/C=C(\N)Cl  8.2

C[C@]1(C[C@H]2CS2)CCOC1  0.0
C=C[C@@](C)(CO)C[C@H]1CS1  7.6
C=CC(C)(CO)C/C=C\S  11.3
C=CC(C)(CO)CC(=C)S  11.8
C=CC(C)(/C=C/CS)CO  12.3